Calculated reactions, lowest barriers found (electronic energies, gas phase; relative to separate molecules; ±0.8 kcal/mol)

NC1=CBCC1.OCOC#CBr
* N=C1CCBC1/C(=C/Br)OCO, ΔE = -39.3 kcal/mol, barrier 37.6 kcal/mol